Calculated start, saddle point and product (gas phase, electronic energies; ±0.03 eV)

SC[C@H]1C=C[C@H](Cl)C1 → Cl.SCC1=CC=CC1 (loss of hydrogen chloride)

Start (Å)
S -2.049 -1.629 1.860
C -0.557 -1.534 0.835
C -0.516 -0.360 -0.134
C -0.415 0.990 0.523
C 0.519 1.761 -0.039
C 1.182 1.062 -1.182
Cl 0.576 1.756 -2.743
C 0.750 -0.395 -1.012
H -1.752 -0.613 2.676
H 0.321 -1.525 1.481
H -0.545 -2.473 0.280
H -1.422 -0.393 -0.748
H -1.067 1.302 1.325
H 0.744 2.783 0.225
H 2.258 1.195 -1.231
H 0.611 -0.899 -1.964
H 1.541 -0.914 -0.464

Saddle point (Å), 1.77 eV above the start
S -2.303 -1.369 1.532
C -0.730 -1.569 0.653
C -0.192 -0.307 0.027
C -0.223 0.971 0.661
C 0.649 1.846 0.013
C 1.331 1.127 -0.951
Cl -0.776 0.768 -2.640
C 1.152 -0.327 -0.711
H -1.792 -0.853 2.654
H -0.003 -2.017 1.330
H -0.933 -2.300 -0.129
H -0.809 0.029 -0.981
H -0.949 1.256 1.410
H 0.674 2.915 0.139
H 1.985 1.541 -1.702
H 1.172 -0.933 -1.608
H 1.925 -0.664 -0.009

Product (Å), 0.40 eV from the start
S -2.204 -1.359 1.571
C -0.691 -1.555 0.598
C 0.034 -0.292 0.272
C -0.287 0.986 0.570
C 0.726 1.885 0.010
C 1.661 1.158 -0.628
Cl -1.747 0.126 -2.675
C 1.313 -0.297 -0.521
H -1.619 -0.824 2.649
H -0.025 -2.257 1.100
H -1.020 -2.043 -0.322
H -1.307 0.420 -1.501
H -1.157 1.299 1.128
H 0.705 2.960 0.100
H 2.529 1.533 -1.144
H 1.171 -0.757 -1.504
H 2.096 -0.870 -0.015

Changing bonds at start, saddle and product (Å; atoms numbered as listed): C3–H12 1.09, 1.23, 2.33; C6–Cl7 1.81, 2.72, 4.11; Cl7–H12 3.55, 1.82, 1.29


C[C@]1(N)C[C@](F)(Cl)CN1 → CC1=NCC(F)(Cl)C1.N (loss of ammonia)

Start (Å)
C 0.579 1.884 0.580
C -0.191 0.614 0.267
N -1.496 0.700 0.910
C 0.624 -0.649 0.645
C 0.195 -1.651 -0.397
F -1.062 -2.124 -0.076
Cl 1.262 -3.054 -0.558
C 0.100 -0.809 -1.655
N -0.412 0.478 -1.192
H 0.824 1.942 1.642
H 1.503 1.906 0.005
H -0.022 2.748 0.305
H -1.932 -0.212 0.956
H -1.407 1.048 1.855
H 0.427 -0.992 1.658
H 1.693 -0.469 0.529
H -0.547 -1.269 -2.397
H 1.100 -0.706 -2.079
H -1.403 0.564 -1.362

Saddle point (Å), 2.30 eV above the start
C 0.625 1.864 0.664
C -0.028 0.584 0.186
N -1.515 0.599 0.704
C 0.694 -0.704 0.592
C 0.215 -1.656 -0.483
F -1.053 -2.098 -0.121
Cl 1.226 -3.097 -0.675
C 0.114 -0.766 -1.714
N -0.344 0.518 -1.211
H 0.722 1.909 1.751
H 1.615 1.932 0.220
H 0.049 2.720 0.312
H -1.811 -0.297 1.075
H -1.791 1.359 1.319
H 0.488 -1.066 1.597
H 1.768 -0.557 0.482
H -0.576 -1.199 -2.439
H 1.109 -0.734 -2.180
H -1.670 0.634 -0.444

Product (Å), 0.12 eV from the start
C 0.771 2.013 0.401
C 0.632 0.696 -0.275
N -2.131 0.421 1.355
C 1.034 -0.590 0.408
C 0.428 -1.617 -0.533
F -0.802 -2.000 -0.045
Cl 1.389 -3.093 -0.724
C 0.219 -0.848 -1.838
N 0.186 0.566 -1.466
H 0.142 2.027 1.289
H 1.804 2.168 0.716
H 0.477 2.812 -0.274
H -2.239 -0.584 1.353
H -2.922 0.804 1.858
H 0.626 -0.683 1.412
H 2.119 -0.682 0.454
H -0.709 -1.156 -2.314
H 1.041 -1.022 -2.532
H -2.228 0.715 0.391

Changing bonds at start, saddle and product (Å; atoms numbered as listed): C2–N3 1.46, 1.57, 3.22; N9–H19 1.01, 1.54, 3.05; N3–H19 2.28, 1.16, 1.01